Calculated reactions, lowest barriers found (gas phase, no zero-point energy; reactants and products apart; closed-shell steps only; machine-learned potential)

# CNCC(C)(N)C(C)C
→ C=C(CNC)C(C)C.N: energy change 70 ± 3 kJ/mol, barrier 332 ± 3 kJ/mol  (loss of ammonia)
→ C.CNCC(=N)C(C)C: energy change 54 ± 3 kJ/mol, barrier 359 ± 9 kJ/mol  (loss of methane)
→ CCC.CNCC(C)=N: energy change 65 ± 3 kJ/mol, barrier 421 ± 3 kJ/mol
→ C=NC.CC(C)C(C)N: energy change 86 ± 3 kJ/mol, barrier 423 ± 3 kJ/mol
→ C.CN/C=C(\N)C(C)C: energy change 58 ± 3 kJ/mol, barrier 431 ± 3 kJ/mol  (loss of methane)
→ CCC.CN/C=C(\C)N: energy change 83 ± 3 kJ/mol, barrier 446 ± 3 kJ/mol
→ CCC.CN/C=C(/C)N: energy change 67 ± 3 kJ/mol, barrier 453 ± 9 kJ/mol


# OCOC1CNC1
→ C=O.OC1CNC1: energy change 72 ± 2 kJ/mol, barrier 203 ± 2 kJ/mol  (loss of formaldehyde)
→ CNC[CH-]/[O+]=C/O: energy change 195 ± 9 kJ/mol, barrier 350 ± 2 kJ/mol


# CCc1no[nH]o[nH]1.N#CC#COO
→ CC(C(=C=C=N)OO)c1no[nH]o[nH]1: energy change -69 ± 4 kJ/mol, barrier 356 ± 4 kJ/mol  (addition)


# COC(=S)/N=C(/S)C#N
→ COC(=S)NC(=S)C#N: energy change -49 ± 3 kJ/mol, barrier 117 ± 3 kJ/mol  ([1,3] hydrogen shift)
→ COC1=NC2(S)N=C2S1: energy change 197 ± 3 kJ/mol, barrier 201 ± 3 kJ/mol
→ C=O.N#CC(S)N=C=S: energy change 63 ± 3 kJ/mol, barrier 250 ± 3 kJ/mol  (loss of formaldehyde)


# CNCC(=O)Cl
→ CN1CC1=O.Cl: energy change 159 ± 2 kJ/mol, barrier 197 ± 2 kJ/mol  (loss of hydrogen chloride)
→ CNC=C=O.Cl: energy change 138 ± 2 kJ/mol, barrier 208 ± 2 kJ/mol  (loss of hydrogen chloride)
→ C=C(O)Cl.C=N: energy change 144 ± 2 kJ/mol, barrier 264 ± 2 kJ/mol
→ CNC(=O)CCl: energy change -59 ± 2 kJ/mol, barrier 289 ± 2 kJ/mol
→ Cl.O=C1CNC1: energy change 115 ± 2 kJ/mol, barrier 304 ± 2 kJ/mol  (loss of hydrogen chloride)
→ CN/C=C(/O)Cl: energy change 72 ± 2 kJ/mol, barrier 318 ± 2 kJ/mol  ([1,3] hydrogen shift)


# C=CC#C/C(C(=C)C)=C(\C)Br
→ C=CC=C=C(C(=C)C)C(=C)Br: energy change 7 ± 3 kJ/mol, barrier 208 ± 3 kJ/mol  ([1,5] hydrogen shift)


# CC(=O)O/C(Cl)=C/ON
→ C=C=O.NOCC(=O)Cl: energy change 68 ± 3 kJ/mol, barrier 225 ± 3 kJ/mol  (loss of ketene)
→ C=C(O)O/C(Cl)=C/ON: energy change 110 ± 3 kJ/mol, barrier 318 ± 3 kJ/mol  ([1,3] hydrogen shift)


# CC[C@@H](SOC)[C@H](C)N
→ CCC(=S)C(C)N.CO: energy change 8 ± 3 kJ/mol, barrier 247 ± 3 kJ/mol  (loss of methanol)
→ C.CCC(C=N)SOC: energy change 64 ± 3 kJ/mol, barrier 363 ± 9 kJ/mol  (loss of methane)
→ CC=N.CCCSOC: energy change 80 ± 3 kJ/mol, barrier 417 ± 3 kJ/mol